Computed reactions, easiest found (gas phase, electronic energies; reactants and products apart; closed-shell steps only; machine-learned potential, ±0.03 eV)

Reactant: C=C(C)[C@H](C)[C@@H](N)OC
Product: C=C(C)C(C)C=N.CO
Barrier: 2.47 eV
Reaction energy: 0.71 eV

Reactant: C=C(C)[C@H](C)[C@@H](N)OC
Product: C=C(C)/C(C)=C/N.CO
Barrier: 2.64 eV
Reaction energy: 0.56 eV

Reactant: C=C(C)[C@H](C)[C@@H](N)OC
Product: C=C(C)/C(C)=C\OC.N
Barrier: 3.27 eV
Reaction energy: 0.69 eV

Reactant: C=C(C)[C@H](C)[C@@H](N)OC
Product: C/C=C(\C)CC.NC=O
Barrier: 3.82 eV
Reaction energy: -0.48 eV

Reactant: B/C(C)=C(\ON)C(=C)C
Product: BC1(C)CC(C)=C1ON
Barrier: 1.96 eV
Reaction energy: 0.35 eV

Reactant: CC(N)N=O.N=C=C=CN
Product: CC(N)N(O)/C(C#N)=C\N
Barrier: 0.21 eV
Reaction energy: -2.66 eV